Calculated reactions, lowest barriers found (gas phase, electronic energies; products apart, ions in contact)

reaction, barrier, reaction energy (eV)
C=C=C(C)C12CP1O2>>C=C=C(C)C(=C)P=O,1.13 ± 0.03,-1.24 ± 0.02
C=C=C(C)C12CP1O2>>C=C=C(C)C(=O)P=C,1.42 ± 0.02,-0.66 ± 0.03
C=C=C(C)C12CP1O2>>C=C1CP2OC2=C1C,2.49 ± 0.03,0.16 ± 0.03
CSC1C(=S)C=C1C>>CS/C=C(\C)C=C=S,1.17 ± 0.02,0.02 ± 0.02
CSC1C(=S)C=C1C>>C=S.CC1=CC(=S)C1,2.02 ± 0.02,1.26 ± 0.02
CSC1C(=S)C=C1C>>CSC1=C(C)[C@H]2S[C@@H]12,2.81 ± 0.03,0.72 ± 0.02
CSC1C(=S)C=C1C>>CS[C@]12C(=S)[C@H]1[C@@H]2C,3.03 ± 0.02,0.84 ± 0.02
CSC1C(=S)C=C1C>>CSC1=C(S)C=C1C,3.39 ± 0.02,1.61 ± 0.02
CCC(C)(OCN)C(C)=O>>CC[C@]1(C)OCN[C@]1(C)O,1.52 ± 0.03,-0.26 ± 0.03
CCC(C)(OCN)C(C)=O>>C=N.CCC(C)(O)C(C)=O,2.20 ± 0.03,0.53 ± 0.03
CCC(C)(OCN)C(C)=O>>CC/C(C)=C(/C)O.NC=O,2.48 ± 0.03,0.01 ± 0.03
CCC(C)(OCN)C(C)=O>>CC[C@]1(C)O[C@H]1C.NC=O,2.49 ± 0.03,0.47 ± 0.03
CC1NC(Cl)=C(N)BS1>>C/C=[NH+]/C(Cl)=C(/N)B[S-],1.68 ± 0.03,0.75 ± 0.03
CC1NC(Cl)=C(N)BS1>>C=CN/C(Cl)=C(/N)BS,1.97 ± 0.03,0.88 ± 0.03
CC1NC(Cl)=C(N)BS1>>CC1NC(Cl)=[B-](C=[NH2+])S1,3.29 ± 0.03,0.59 ± 0.03
CC1NC(Cl)=C(N)BS1>>C=CSB/C(N)=C(\N)Cl,3.51 ± 0.03,0.84 ± 0.03
CC1NC(Cl)=C(N)BS1>>C.NC1=C(Cl)N=CSB1,3.64 ± 0.09,0.18 ± 0.03
C=C(N)C(C)OC(=N)CC>>C=CC(=C)N.CCC(N)=O,2.13 ± 0.03,0.08 ± 0.03
C=C(N)C(C)OC(=N)CC>>C=C1N[C@](N)(CC)O[C@@H]1C,2.37 ± 0.03,-0.26 ± 0.03
C=C(N)C(C)OC(=N)CC>>CC[C@]1(N)CC(=N)[C@H](C)O1,2.37 ± 0.03,-0.43 ± 0.03
C=C(N)C(C)OC(=N)CC>>C=C(N)C(C)O.CCC#N,2.75 ± 0.03,0.36 ± 0.03
C=C(N)C(C)OC(=N)CC>>C=CC(=C)N.CCC(=N)O,2.84 ± 0.03,0.57 ± 0.03
C=C(N)C(C)OC(=N)CC>>CCC1(N)CC(N)=C(C)O1,2.88 ± 0.09,-0.35 ± 0.03
CC(Br)N1C=NCC1>>Br.C=CN1C=NCC1,1.28 ± 0.02,0.94 ± 0.03
CC(Br)N1C=NCC1>>BrCCN1C=NCC1,2.69 ± 0.03,0.30 ± 0.02
CC(Br)N1C=NCC1>>[C-]#[N+]CCNC(C)Br,3.37 ± 0.02,0.88 ± 0.02
CC(Br)N1C=NCC1>>C=C[NH+]1C=NCC1.[Br-],3.44 ± 0.02,1.86 ± 0.03
CC(Br)N1C=NCC1>>CC(Br)N1C=[NH+][CH-]C1,3.53 ± 0.03,1.96 ± 0.02
CC(Br)N1C=NCC1>>C/C=N\C=N\C(C)Br,3.74 ± 0.02,0.60 ± 0.02